Lowest calculated barriers found (gas phase, electronic energies; reactants and products apart; closed-shell steps only; from a machine-learned potential)

Reactions of CO/C(Cl)=C(/Cl)C=C(C)C
1. C=C(C)/C=C(/Cl)C(Cl)OC; barrier 39.6 ± 0.7 kcal/mol, reaction energy 1.5 ± 0.7 kcal/mol  ([1,5] hydrogen shift)
2. COC1(Cl)C(Cl)=CC1(C)C; barrier 42.6 ± 0.7 kcal/mol, reaction energy 3.0 ± 0.7 kcal/mol  (ring closure (ring of 4))
3. CC(C)=CC(C)(Cl)C(=O)Cl; barrier 49.2 ± 2.1 kcal/mol, reaction energy -27.2 ± 0.7 kcal/mol  ([1,3] shift of a group)
4. CC(C)(C)/C=C(/Cl)C(=O)Cl; barrier 51.2 ± 2.1 kcal/mol, reaction energy -21.9 ± 0.7 kcal/mol  ([1,5] shift of a group)
5. C=C(C)C=C=C(Cl)OC.Cl; barrier 61.4 ± 0.7 kcal/mol, reaction energy 28.9 ± 0.7 kcal/mol  (loss of hydrogen chloride)
Reactions of C/C(C=N)=N\S.C1PC2CN1O2
1. C/C(CNP1CN2CC1O2)=N\S; barrier 51.0 ± 0.9 kcal/mol, reaction energy -26.3 ± 0.8 kcal/mol  (addition)
Reactions of CC(C)(F)/C(F)=C/F
1. C=C(C)/C(F)=C/F.F; barrier 59.0 ± 0.6 kcal/mol, reaction energy 12.6 ± 0.6 kcal/mol  (loss of hydrogen fluoride)
2. CC(C)=C(F)C(F)F; barrier 61.5 ± 0.6 kcal/mol, reaction energy -5.8 ± 0.6 kcal/mol  ([1,3] shift of a group)
3. C[C@]1(F)C[C@H](F)[C@@H]1F; barrier 98.7 ± 2.1 kcal/mol, reaction energy -1.0 ± 0.6 kcal/mol
4. CC1(F)C/C1=C\F.F; barrier 107.7 ± 0.6 kcal/mol, reaction energy 31.1 ± 0.6 kcal/mol  (loss of hydrogen fluoride)
Reactions of CCC1CCC=C(O)N1C
1. CCC1CCC=C([O-])[NH+]1C; barrier 37.9 ± 0.7 kcal/mol, reaction energy 16.2 ± 0.7 kcal/mol  ([1,3] hydrogen shift)
2. CCC1CCCC(=O)N1C; barrier 44.1 ± 0.7 kcal/mol, reaction energy -23.9 ± 0.7 kcal/mol  ([1,3] hydrogen shift)
3. C=C/C(O)=N/C.C=CCC; barrier 56.9 ± 0.7 kcal/mol, reaction energy 30.4 ± 0.7 kcal/mol  (retro-[4+2] cycloaddition)
4. C/C=C/CCC/C(O)=N/C; barrier 59.5 ± 0.7 kcal/mol, reaction energy 6.1 ± 0.7 kcal/mol
5. CC/C=C\C/C=C(/O)NC; barrier 81.7 ± 2.1 kcal/mol, reaction energy 17.8 ± 0.7 kcal/mol
Reactions of C=CC/C(=C/C)[SiH2]C
1. C=C[C@]1([SiH2]C)C[C@@H]1C; barrier 53.2 ± 0.6 kcal/mol, reaction energy 4.0 ± 0.6 kcal/mol
2. C=CC.CC#C[SiH2]C; barrier 60.2 ± 0.6 kcal/mol, reaction energy 23.1 ± 0.6 kcal/mol  (loss of propene)
3. C/C=C1/C[C@H](C)[Si@@H]1C; barrier 67.9 ± 0.6 kcal/mol, reaction energy -6.0 ± 0.6 kcal/mol
4. C#C.C=C(CC)[SiH2]C; barrier 71.3 ± 0.6 kcal/mol, reaction energy 39.1 ± 0.6 kcal/mol  (loss of acetylene)
5. C=CC.CC=C=[SiH]C; barrier 73.6 ± 0.6 kcal/mol, reaction energy 48.7 ± 0.6 kcal/mol  (loss of propene)
6. C[SiH2]C1=C(C)CCC1; barrier 99.1 ± 0.6 kcal/mol, reaction energy -22.0 ± 0.6 kcal/mol
Reactions of C/N=C1\COCC(C)S1
1. C=CCOCC(=S)NC; barrier 49.5 ± 0.6 kcal/mol, reaction energy 2.5 ± 0.6 kcal/mol
2. C=C(NC)SC(C)C=O; barrier 59.0 ± 0.6 kcal/mol, reaction energy 1.3 ± 0.6 kcal/mol
3. C=NC(=C)SC(C)CO; barrier 76.5 ± 0.6 kcal/mol, reaction energy 11.9 ± 0.6 kcal/mol
4. C=C(C)S/C(CO)=N/C; barrier 78.3 ± 0.6 kcal/mol, reaction energy 9.7 ± 0.6 kcal/mol
Reactions of C/N=C/CNC.CC=C=C=CC
1. CC#C/C(=C\C)C(CNC)NC; barrier 28.3 ± 0.8 kcal/mol, reaction energy -31.8 ± 0.8 kcal/mol  (addition)
2. C=CC(=C=CC)C(CNC)NC; barrier 33.7 ± 0.8 kcal/mol, reaction energy -26.3 ± 0.8 kcal/mol  (addition)
Reactions of CO[C@]1(C)C(C)=C[C@H](C)[C@@H]1C
1. C=O.CC1=C(C)[C@@H](C)[C@@H](C)C1; barrier 46.5 ± 0.5 kcal/mol, reaction energy 9.1 ± 0.4 kcal/mol  (loss of formaldehyde)
2. C.COC1=C(C)C=C(C)C1C; barrier 75.3 ± 0.4 kcal/mol, reaction energy 14.7 ± 0.4 kcal/mol  (loss of methane)
3. C.COC1=C(C)C(C)C=C1C; barrier 107.7 ± 2.1 kcal/mol, reaction energy 14.4 ± 0.4 kcal/mol  (loss of methane)
Reactions of ClCN1CC[SiH2]S1
1. ClC[NH+]1CC[SiH-]S1; barrier 60.3 ± 0.5 kcal/mol, reaction energy 43.1 ± 0.5 kcal/mol  (hydrogen shift)
2. S[SiH]1CCN1CCl; barrier 65.5 ± 2.1 kcal/mol, reaction energy -21.0 ± 0.5 kcal/mol
Reactions of C/C=C\CC1(O)CC1=C=CN
1. C=C(/C=C\N)C(=O)C/C=C\C; barrier 33.6 ± 0.8 kcal/mol, reaction energy -46.8 ± 0.8 kcal/mol
Reactions of CC1=C(Cl)CCS1
1. CC(=S)C1(Cl)CC1; barrier 65.8 ± 2.1 kcal/mol, reaction energy 23.6 ± 0.5 kcal/mol  ([1,3] shift of a group)
2. C/C=C(/Cl)C(C)=S; barrier 76.2 ± 0.5 kcal/mol, reaction energy 17.8 ± 0.5 kcal/mol
3. C=CC(Cl)C(C)=S; barrier 80.2 ± 0.6 kcal/mol, reaction energy 20.3 ± 0.5 kcal/mol
4. CC1(Cl)C=CCS1; barrier 82.8 ± 2.1 kcal/mol, reaction energy 2.3 ± 0.5 kcal/mol
5. C=C1SCC=C1Cl.[H][H]; barrier 89.7 ± 0.5 kcal/mol, reaction energy 34.1 ± 0.5 kcal/mol  (loss of hydrogen)
Reactions of C=C(C)/C(C#CC)=C/CC
1. C=C(C)C(=C=CC)/C=C/C; barrier 48.9 ± 0.4 kcal/mol, reaction energy 3.2 ± 0.4 kcal/mol  ([1,5] hydrogen shift)
2. C/C=C/C1=C(C)CC(C)=C1; barrier 63.6 ± 2.0 kcal/mol, reaction energy -31.5 ± 0.4 kcal/mol
3. C=CC(=C=C(C)C)C(=C)C; barrier 73.1 ± 2.0 kcal/mol, reaction energy 3.9 ± 0.4 kcal/mol  ([1,5] shift of a group)
4. C#CC.CC=C=C=CCC; barrier 84.4 ± 0.4 kcal/mol, reaction energy 51.9 ± 0.4 kcal/mol